Calculated relative energies of isomers, kcal/mol (gas phase, electronic energies; best shapes found; machine-learned potential, ±0.4 kcal/mol)

CCCSC(=O)CC(C)Cl < CCCSC(=O)C(C)CCl < CCCS/C(O)=C(\C)CCl
0.0, 1.5, 19.7

---

C=C(C)C(C)=N < CC1=CCNC1 < CC(C)=CC=N < C=C(C)/C=C/N < C=C(C)CC=N ≈ C=C(C)/C=N/C < C=NC=C(C)C < C=C(C)C1CN1 < C=[NH+][CH-]C(=C)C < CC1(C)[C@@H]2N[C@@H]21
0.0, 2.1, 2.4, 3.9, 7.2, 7.2, 8.7, 23.0, 37.8, 46.2